Lowest calculated barriers found (gas phase, no zero-point energy; closed-shell steps only)

**CN1COC/C1=N\Cl**
  CN(Cl)C1=NCOC1   ΔE = 4 ± 1 kcal/mol; barrier 78 ± 1 kcal/mol  ([1,3] shift of a group)
  CN(C#N)COCCl   ΔE = -11 ± 1 kcal/mol; barrier 80 ± 2 kcal/mol
  C=N/C(COC)=N/Cl   ΔE = 22 ± 1 kcal/mol; barrier 92 ± 1 kcal/mol